Computed activation energies (gas phase, electronic energies; relative to separate molecules; closed-shell steps only)

Reactions of O=C=C=C1[C@@H](O)[C@H]2N[C@@H]12
1. [O-]C#CC1=C[NH+]=CC1O; barrier 27.3 ± 2.1 kcal/mol
2. O=C=C=C=CN/C=C\O; barrier 47.8 ± 2.1 kcal/mol
3. O=CC#C[C@@H]1N[C@@H]1C=O; barrier 49.8 ± 0.6 kcal/mol
4. O=C=C[C@]12[C@@H](O)[C@@H]3[C@H]1N32; barrier 71.7 ± 0.6 kcal/mol

* * *

Reactions of CC1(O)BNO1.FC1CC=NO1
1. C[C@@]1(O)ONBN2O[C@@H](F)C[C@@H]21; barrier 27.4 ± 0.8 kcal/mol

* * *

Reactions of ONOC1=CCC12[BH2-][OH+]2
1. N=O.O=C1CCC12[BH2-][OH+]2; barrier 28.3 ± 0.6 kcal/mol
2. B/C(O)=C(\C=C)ONO; barrier 37.5 ± 0.7 kcal/mol
3. N=O.OC1=CCC12[BH2-][OH+]2; barrier 63.4 ± 0.6 kcal/mol
4. BC(=O)/C(=C\C)ONO; barrier 63.8 ± 0.7 kcal/mol
5. BC(=O)C/C=C/ONO; barrier 64.6 ± 0.7 kcal/mol

* * *

Reactions of C[C@@H](O)[C@]1(C)OC[C@@H]1C
1. C/C=C(/C)C(C)O.C=O; barrier 58.5 ± 0.4 kcal/mol
2. C=CC.CC(=O)C(C)O; barrier 62.7 ± 0.4 kcal/mol
3. C=C[C@]1(C)OC[C@@H]1C.O; barrier 72.8 ± 0.4 kcal/mol
4. C[C-]1C[OH+][C@@]1(C)[C@@H](C)O; barrier 96.1 ± 0.4 kcal/mol